Calculated relative energies of isomers, kcal/mol (electronic energies, gas phase; best shapes found; machine-learned potential)

| isomer | energy |
|---|---|
| CNC(=C=C(C)N)CP | 0.0 |
| C[NH2+]C(=C=C(C)[NH-])CP | 36.6 ± 0.6 |
| C[N-]C(=C=C(C)[NH3+])CP | 42.5 ± 0.6 |

---

| isomer | energy |
|---|---|
| O=CS/C=C\N=N/F | 0.0 |
| FN1N=C[C@H]2S[C@H]2O1 | 48.9 ± 0.6 |
| O=CC([S-])C=[N+]=NF | 55.8 ± 2.1 |

---

| isomer | energy |
|---|---|
| N#CCCOB(O)O | 0.0 |
| OB1N=C(O)CCO1 | 3.7 ± 0.6 |
| N=C=CCOB(O)O | 26.8 ± 0.6 |

---

| isomer | energy |
|---|---|
| CB1SC(=S)/C1=C/O | 0.0 |
| CB1C=C(O)SC1=S | 3.1 ± 0.6 |
| CB(C=C=O)C(=S)S | 6.5 ± 0.6 |
| CB(C#CO)C(=S)S | 42.3 ± 0.6 |
| CB1C(=S)SC1[C]O | 67.5 ± 0.6 |